Computed reactant, transition state and product (gas phase, no zero-point energy; ±0.6 kcal/mol)

O=C=C[C@@H]1ON2C[C@H]1O2 → C=NOC(C=O)C=C=O

Reactant (Å):
O 0.85 -2.77 -0.77
C -0.07 -2.08 -0.65
C -1.10 -1.27 -0.50
C -0.99 0.03 0.23
O -0.99 1.18 -0.66
N 0.23 1.89 -0.29
C 1.21 0.75 -0.25
C 0.33 0.33 0.92
O 0.17 1.74 1.19
H -2.04 -1.58 -0.94
H -1.83 0.15 0.91
H 1.25 0.17 -1.17
H 2.17 1.13 0.07
H 0.63 -0.28 1.77

Transition state (Å), 20.9 kcal/mol above it:
O 0.81 -2.78 -0.70
C -0.09 -2.06 -0.60
C -1.11 -1.23 -0.47
C -0.99 0.09 0.20
O -0.98 1.21 -0.76
N 0.21 1.82 -0.72
C 1.18 0.83 -0.24
C 0.34 0.36 0.93
O 0.24 1.49 1.70
H -2.04 -1.56 -0.89
H -1.85 0.29 0.83
H 1.41 0.12 -1.04
H 2.07 1.35 0.09
H 0.62 -0.51 1.54

Product (Å), at -30.6 kcal/mol:
O 1.24 -2.46 -0.69
C 0.27 -1.81 -0.68
C -0.82 -1.08 -0.65
C -1.02 0.07 0.30
O -0.96 1.36 -0.30
N 0.18 1.79 -0.96
C 1.28 1.19 -0.77
C -0.27 -0.07 1.61
O 0.37 0.81 2.13
H -1.58 -1.32 -1.38
H -2.07 0.03 0.61
H 1.46 0.36 -0.10
H 2.12 1.59 -1.32
H -0.39 -1.06 2.08

Bond lengths, start to saddle to product (Å; atoms in order): N6-O9 1.48, 2.45, 3.25; C7-C8 1.52, 1.51, 3.10


CCC(C)C=C=CN → CCC(C)/C=C\C=N ([1,3] hydrogen shift)

Reactant (Å):
C -1.41 1.07 -1.50
C -0.15 0.31 -1.90
C 0.43 -0.55 -0.77
C 1.62 -1.36 -1.27
C 0.84 0.31 0.40
C 0.42 0.16 1.63
C -0.03 -0.06 2.84
N -1.24 0.45 3.37
H -2.18 0.37 -1.17
H -1.21 1.76 -0.68
H -1.80 1.64 -2.34
H -0.36 -0.33 -2.75
H 0.62 1.02 -2.23
H -0.35 -1.23 -0.43
H 2.43 -0.70 -1.59
H 1.34 -1.97 -2.13
H 2.00 -2.01 -0.49
H 1.56 1.10 0.17
H 0.50 -0.73 3.50
H -1.14 0.75 4.32
H -1.62 1.20 2.81

Transition state (Å), 53.1 kcal/mol above it:
C -1.45 0.68 -1.72
C -0.06 0.08 -1.86
C 0.53 -0.39 -0.53
C 1.88 -1.07 -0.76
C 0.70 0.77 0.41
C 0.20 0.93 1.66
C -0.61 -0.06 2.32
N -0.98 0.49 3.44
H -2.15 -0.04 -1.29
H -1.44 1.56 -1.07
H -1.85 0.99 -2.69
H -0.10 -0.77 -2.54
H 0.62 0.81 -2.30
H -0.16 -1.12 -0.09
H 2.60 -0.36 -1.17
H 1.78 -1.90 -1.46
H 2.29 -1.45 0.17
H 1.30 1.58 -0.00
H -0.91 -1.07 2.06
H -1.60 0.06 4.11
H -0.34 1.48 3.10

Product (Å), at -17.4 kcal/mol:
C -1.50 0.62 -1.65
C -0.09 0.05 -1.79
C 0.52 -0.39 -0.46
C 1.87 -1.07 -0.68
C 0.70 0.80 0.45
C 0.18 0.99 1.67
C -0.70 0.08 2.38
N -1.12 0.37 3.56
H -2.17 -0.12 -1.21
H -1.51 1.50 -1.01
H -1.91 0.90 -2.62
H -0.11 -0.81 -2.46
H 0.57 0.80 -2.25
H -0.17 -1.11 0.00
H 2.57 -0.37 -1.13
H 1.76 -1.92 -1.35
H 2.29 -1.41 0.26
H 1.34 1.57 0.04
H -0.97 -0.85 1.89
H -1.71 -0.37 3.91
H 0.41 1.90 2.21

Changing bonds at start, saddle and product (Å; atoms numbered as listed): N8-H21 1.01, 1.22, 2.55; C6-H21 2.58, 1.63, 1.08


N/N=C(/O)CF → NNC(=O)CF ([1,3] hydrogen shift)

Reactant (Å):
N 1.13 -0.74 1.01
N 0.15 -1.16 0.02
C -0.45 -0.15 -0.47
O -1.38 -0.33 -1.41
C -0.20 1.29 -0.10
F -1.12 2.11 -0.71
H 0.91 -1.29 1.84
H 2.01 -1.13 0.69
H -1.43 -1.29 -1.56
H -0.27 1.40 0.98
H 0.80 1.58 -0.42

Transition state (Å), 34.0 kcal/mol above it:
N 0.73 -1.52 0.11
N -0.21 -0.79 -0.64
C -0.51 0.45 -0.37
O -1.38 0.83 -1.23
C 0.05 1.28 0.74
F -0.46 2.55 0.70
H 0.27 -2.35 0.47
H 1.45 -1.85 -0.52
H -1.11 -0.44 -1.56
H -0.20 0.82 1.69
H 1.13 1.32 0.64

Product (Å), at -9.9 kcal/mol:
N 0.64 -1.36 0.10
N -0.30 -0.72 -0.71
C -0.65 0.58 -0.48
O -1.46 1.15 -1.18
C 0.05 1.23 0.70
F -0.37 2.53 0.80
H 0.23 -2.17 0.55
H 1.43 -1.66 -0.45
H -0.74 -1.19 -1.48
H -0.20 0.70 1.62
H 1.12 1.21 0.56

Bond lengths, start to saddle to product (Å; atoms in order): O4-H9 0.97, 1.34, 2.46; N2-H9 2.24, 1.33, 1.01